[R]c1ccc[nH]1 with hydrogen fluoride (addition): calculated barriers against R (gas phase, electronic energies; relative to separate molecules; closed-shell steps only; lowest routes found; from a machine-learned potential, ±0.6 kcal/mol)

R = cyclopropyl: F.c1c[nH]c(C2CC2)c1 → F[C@H]1C=CN[C@@H]1C1CC1

barrier, kcal/mol
C[Si](C)(C)c1ccc[nH]1.F → C[Si](C)(C)[C@H]1NC=C[C@@H]1F: 46.8
F.c1c[nH]c(C2CC2)c1 → F[C@H]1C=CN[C@@H]1C1CC1: 47.7
CCc1ccc[nH]1.F → CC[C@H]1NC=C[C@@H]1F: 48.8
CC(=O)c1ccc[nH]1.F → CC(=O)[C@H]1NC=C[C@@H]1F: 52.9
F.NC(=O)c1ccc[nH]1 → NC(=O)[C@H]1NC=C[C@@H]1F: 58.0